Calculated reactions (gas phase, no zero-point energy; relative to separate molecules; closed-shell steps only)

reaction, barrier (kcal/mol)
C=C(N)OC(C)(CC)[SiH2]C -> C/C=C(\C)[SiH2]C.CC(N)=O | 30.3 ± 0.7
C=C(N)OC(C)(CC)[SiH2]C -> C=C(N)O[Si@H](C)[C@@H](C)CC | 47.7 ± 0.7
C=C(N)OC(C)(CC)[SiH2]C -> C=C1N[Si@H](C)[C@@](C)(CC)O1.[H][H] | 48.3 ± 0.7
C=C(N)OC(C)(CC)[SiH2]C -> CCC(C)(OC(C)=N)[SiH2]C | 56.9 ± 0.7
C=C(N)OC(C)(CC)[SiH2]C -> C=C=N.CCC(C)(O)[SiH2]C | 59.9 ± 0.7
C=C/C=C(C=O)/N=C\C -> C/C=N\C1(C=O)C=CC1 | 32.0 ± 0.6
C=C/C=C(C=O)/N=C\C -> C[C@H]1N=C2C=CC[C@H]2O1 | 32.7 ± 0.6
C=C/C=C(C=O)/N=C\C -> C/C=C\C(=C=O)/N=C\C | 33.0 ± 0.6
C=C/C=C(C=O)/N=C\C -> C[C@H]1N=C2C=CC[C@@H]2O1 | 39.3 ± 0.6
C=C/C=C(C=O)/N=C\C -> C=CC=C=NCC.[C-]#[O+] | 48.3 ± 0.7
C=C/C=C(C=O)/N=C\C -> C=C/C=C1\C(O)N1C=C | 50.6 ± 0.6
[SiH3]/N=C(/Cl)C1=CCC1 -> [SiH2]=NC(Cl)=C1CCC1 | 33.7 ± 0.6
[SiH3]/N=C(/Cl)C1=CCC1 -> [SiH2]=[NH+][C-](Cl)C1=CCC1 | 64.5 ± 0.6
C/C=C/[C@H]1O[C@H]([SiH3])CP1 -> C/C=C/C=P/CC(O)[SiH3] | 57.9 ± 0.6
C/C=C/[C@H]1O[C@H]([SiH3])CP1 -> C/C=C/C=P\CC(O)[SiH3] | 60.7 ± 0.6
C/C=C/[C@H]1O[C@H]([SiH3])CP1 -> CC/C=C/PCC(=O)[SiH3] | 62.1 ± 0.7
OC1OC=CC1=S -> O=C/C=C(/S)C=O | 24.2 ± 0.5
OC1OC=CC1=S -> O=C/C=C1/SC1O | 24.8 ± 0.6
OC1OC=CC1=S -> Oc1occc1S | 64.6 ± 0.5
OC1OC=CC1=S -> OC1OC=C=C1S | 73.3 ± 0.5
C#CC(=C)CS.O=Nn1[nH][nH][nH]s1 -> C=C(CS)/C(=C/n1[nH][nH][nH]s1)N=O | 32.4 ± 0.9
N[C@H]1C=N[C@H](Cl)C(=O)O1 -> N/C=C/N=C\Cl.O=C=O | 32.6 ± 0.6
N[C@H]1C=N[C@H](Cl)C(=O)O1 -> N=C/C=N\C(Cl)C(=O)O | 40.6 ± 0.6
N[C@H]1C=N[C@H](Cl)C(=O)O1 -> Cl.Nc1cncc(=O)o1 | 42.5 ± 0.6
N[C@H]1C=N[C@H](Cl)C(=O)O1 -> NC1C=NC(Cl)=C(O)O1 | 72.4 ± 0.6
CC(=O)C(C)CCN -> C[C@H]1CCN[C@]1(C)O | 33.2 ± 0.6
CC(=O)C(C)CCN -> C=C(O)C(C)CCN | 70.0 ± 0.6
CC(=O)C(C)CCN -> C=CC(C)C(C)=O.N | 71.9 ± 0.6
CC(=O)C(C)CCN -> C.CC1CCNC1=O | 73.1 ± 0.6
CC(=O)C(C)CCN -> CCCCNC(C)=O | 75.6 ± 0.6
CC(=O)C(C)CCN -> C=C=O.CCCCN | 92.4 ± 0.6
FC1=C(OCl)CCC1SS -> Cl.O=C1CCC2S(=S)C12F | 12.7 ± 2.1
FC1=C(OCl)CCC1SS -> O=C1CC[C@H](SS)[C@]1(F)Cl | 17.1 ± 2.1
FC1=C(OCl)CCC1SS -> FC12C(OCl)CCC1S2=S | 30.8 ± 0.7
C=C(C)CNSN(C)O -> C=NSNCC(=C)C.O | 48.2 ± 0.6
C=C(C)CNSN(C)O -> CC1CNSN(C)OC1 | 62.7 ± 0.7
CCC(=O)C(C)(P)CN=O -> CC[C@]1(O)P[C@@]1(C)CN=O | 52.7 ± 0.7
CCC(=O)C(C)(P)CN=O -> CC(=P)CN=O.CCC=O | 64.2 ± 0.7
N=CN(CN)C(=S)Cl -> C=N.N/C=N/C(=S)Cl | 30.0 ± 0.7
N=CN(CN)C(=S)Cl -> C=N.N/C=N\C(=S)Cl | 35.0 ± 0.6
N=CN(CN)C(=S)Cl -> C#N.NC/N=C(/S)Cl | 39.3 ± 0.6
N=CN(CN)C(=S)Cl -> N=CN1CNC1(S)Cl | 54.1 ± 0.6